Easiest reactions found, calculated (gas phase, no zero-point energy; products apart)

Reactions of C=C(Cl)C1(N)CC1
- NC1=C(Cl)CCC1: barrier 46.3 ± 2.1 kcal/mol, reaction energy -28.9 ± 0.5 kcal/mol
- C=C(Cl)C1([NH3+])[CH-]C1: barrier 72.9 ± 0.5 kcal/mol, reaction energy +70.0 ± 0.5 kcal/mol
- CC1(Cl)NC12CC2: barrier 82.4 ± 0.5 kcal/mol, reaction energy +20.4 ± 0.5 kcal/mol
- NC1(/C=C\Cl)CC1: barrier 92.6 ± 0.5 kcal/mol, reaction energy +3.3 ± 0.5 kcal/mol

---

Reactions of C=CC(CO)CCCCl
- C/C=C/CCCCl.C=O: barrier 46.1 ± 0.6 kcal/mol, reaction energy +18.4 ± 0.6 kcal/mol
- C/C=C\CCCCl.C=O: barrier 47.4 ± 0.6 kcal/mol, reaction energy +19.6 ± 0.6 kcal/mol
- C=CCC(C=C)CO.Cl: barrier 61.7 ± 0.6 kcal/mol, reaction energy +19.3 ± 0.6 kcal/mol
- C[C@H]1OC[C@@H]1CCCCl: barrier 72.2 ± 0.6 kcal/mol, reaction energy +6.6 ± 0.6 kcal/mol
- ClCCCC1CCOC1: barrier 78.1 ± 0.6 kcal/mol, reaction energy -7.6 ± 0.6 kcal/mol
- C=CCCCCCl.C=O: barrier 94.2 ± 0.6 kcal/mol, reaction energy +20.4 ± 0.6 kcal/mol
- C=CC(C)(O)CCCCl: barrier 97.9 ± 0.7 kcal/mol, reaction energy -3.4 ± 0.6 kcal/mol